Easiest reactions found, calculated (gas phase, no zero-point energy; reactants and products apart; machine-learned potential, ±0.8 kcal/mol)

product, barrier, reaction energy (kcal/mol)

C=C(F)CN.CB1CNC1
CB1CNCC(F)(CN)C1	11.3	-53.0
C[B-]12CNCCC1(F)C[NH2+]2	15.5	-57.0


FC1=NC(F)C1.OC/C=C/CO
O/C=C\[C@H](CO)N1[C@@H](F)C[C@@H]1F	33.1	-27.4  (addition)
OCC[C@H](CO)[C@@]1(F)CC(F)=N1	38.0	-28.1  (addition)
F.OC/C=C/COC1=NC(F)C1	47.6	-12.2
CC(F)/N=C(/F)OC/C=C/CO	80.4	-29.9